Calculated relative energies of isomers, kcal/mol (gas phase, electronic energies; best shapes found; from a machine-learned potential, ±2 kcal/mol)

C/C=P/C/C(=N\S)OC  0
C=CPC/C(=N\S)OC  3
CO[C@@]1(N=S)CP[C@@H]1C  24